Calculated relative energies of isomers, kcal/mol (electronic energies, gas phase; best shapes found; ±0.7 kcal/mol)

CNC#CSCO < C/N=C\[C]SCO < C=[S+]/[C-]=C(\O)NC
0.0, 20.3, 20.6

CC1=C[C@H](C)CO[C@H]1NN < CC(C)=C/C(C)=C(\O)NN < C=C(C=C(C)C)C(O)NN < C=C(C)/C=C(/C)C(O)NN
0.0, 7.5, 12.0, 13.2

C[C@H]1C(=S)S[C@H]1Cl < C/C(=C\S)C(=S)Cl < CC(=C=S)C(S)Cl
0.0, 4.0, 16.6

CC1CCC(S)=C1OC#N < CCC(C)C#CSN=C=O < CCC(C)C(=C=S)OC#N
0.0, 16.2, 27.3